Isomers by computed energy, kJ/mol (gas phase, no zero-point energy; best shapes found; machine-learned potential, ±2 kJ/mol)

| isomer | energy |
|---|---|
| O=CC(=S)/N=C/Cl | 0 |
| O=CC1=NC(Cl)S1 | 15 |
| O=CC1(Cl)N=CS1 | 30 |
| [O-]/C=C1/[NH+]=C(Cl)S1 | 97 |